Lowest calculated barriers found (gas phase, no zero-point energy; reactants and products apart; closed-shell steps only)

CCC[C@H]1[C@H](S)C[C@]1(C)N

| product | barrier (kJ/mol) | reaction energy (kJ/mol) | kind |
|---|---|---|---|
| CCCC(C=S)C(C)(C)N | 282 ± 3 | -4 ± 3 |  |
| C=C1C[C@@H](S)[C@@H]1CCC.N | 313 ± 3 | +83 ± 3 | loss of ammonia |
| CCCC1=CCC1(C)N.S | 318 ± 3 | +102 ± 3 | loss of hydrogen sulfide |
| CCC[C@H](C(C)=N)[C@@H](C)S | 360 ± 3 | -29 ± 3 |  |
| C.CCC[C@@H]1C(=N)C[C@H]1S | 374 ± 9 | +70 ± 3 | loss of methane |

O[C@@]1(F)C[C@]1(O)F

| product | barrier (kJ/mol) | reaction energy (kJ/mol) | kind |
|---|---|---|---|
| F.O=C1CC1(O)F | 228 ± 2 | +85 ± 2 | loss of hydrogen fluoride |
| CC(O)(F)C(=O)F | 240 ± 2 | -166 ± 2 |  |

CCC(CC)(CN)CC#N

| product | barrier (kJ/mol) | reaction energy (kJ/mol) | kind |
|---|---|---|---|
| CCC1(CC)CNC(=N)C1 | 273 ± 3 | -31 ± 3 |  |
| C=C=N.CCC(=CN)CC | 312 ± 3 | +188 ± 3 |  |
| CCC1(CC)C[C]NC1N | 369 ± 3 | +151 ± 3 |  |

C/N=C/NCN.NCC1C=C1O

| product | barrier (kJ/mol) | reaction energy (kJ/mol) | kind |
|---|---|---|---|
| C=N[C@H](NCN)[C@H]1[C@H](O)[C@@H]1CN | 128 ± 4 | -156 ± 4 | addition |